[1,5] shift of a group: 12 computed examples (gas phase, no zero-point energy; closed-shell steps only)

barrier, reaction energy in kJ/mol
CN/C=C(/O)C(=C=C=O)OC>>CO/C(C(C)=C=O)=C(\O)C=N  292 ± 4  -41 ± 3
C[C@@H]1NC(=C=C=C=O)C2=C[C@@H]21>>CC1C=CC2=C(N1)C2=C=C=O  44 ± 3  -139 ± 3
C/C(C=S)=C(/Cl)CN>>C=C(Cl)/C(C)=C/SN  352 ± 3  +21 ± 2
CC1=C(C(C)C)C=CC1Cl>>CC(C)C1=CC=CC1(C)Cl  141 ± 3  +5 ± 3
C#C/C(C=C)=C(/C)SC>>C=CC(=C=CC)C(C)=S  265 ± 3  -21 ± 3
C=CC1(F)C=CC(Br)=C1>>C=CC1=CC(Br)=CC1F  185 ± 3  -19 ± 3
CC/C(O)=C(C)\C(=N\C)ON>>C=C(O)/C(C)=C(/ON)N(C)C  328 ± 3  +67 ± 3
C#CC#CS/C(F)=N\NC>>CN/N=C(/F)C=C=C=C=S  270 ± 3  -75 ± 3
C=CC1(F)C=CC(Br)=C1>>C=CC1C(F)=CC=C1Br  138 ± 3  -7 ± 3
C=CC1(F)C=CC(Br)=C1>>C=CC1=CC=C(Br)C1F  207 ± 3  -17 ± 3
C=CC1(F)C=CC(Br)=C1>>C=CC1C=C(Br)C=C1F  137 ± 3  -7 ± 3
C=C/C(O)=C(/C)C(C)O>>CC/C=C(O)\C(C)=C/O  312 ± 2  -9 ± 2